Easiest reactions found, calculated (electronic energies, gas phase; products apart; machine-learned potential, ±0.7 kcal/mol)

{"reactant": "CCSN(N)C1=CC(F)C1", "reactions_kcal_mol": [{"product": "C=C(/C=C/F)N(N)SCC", "barrier": 32.8, "reaction_energy": -1.2, "type": "ring opening"}, {"product": "CC=S.NN=C1CC(F)C1", "barrier": 41.8, "reaction_energy": 3.9}, {"product": "C=C.NN(S)C1=CC(F)C1", "barrier": 59.2, "reaction_energy": 28.5, "type": "loss of ethylene"}, {"product": "CC=S.NNC1=CC(F)C1", "barrier": 61.7, "reaction_energy": 12.2}]}

---

{"reactant": "F[C@H]1C[C@@]2(F)CC=C12", "reactions_kcal_mol": [{"product": "C=CC1=C(F)CC1F", "barrier": 32.5, "reaction_energy": -32.0, "type": "ring opening"}]}